Easiest computed reactions found for C=CC(C)=O, by partner (gas phase, electronic energies; relative to separate molecules; ±0.4 kcal/mol)

| partner | products | barrier (kcal/mol) | reaction energy (kcal/mol) |
|---|---|---|---|
| hydrogen cyanide | CC1=CCN=CO1 | 27.6 | -15.0 |
| hydrogen sulfide | C/C(O)=C/CS | 21.5 | -11.7 |
| isoprene | CC(=O)C1CC=C(C)CC1 | 16.1 | -42.8 |
| trimethylphosphine | C/C(O)=C/CCP(C)C | 49.8 | -12.9 |
| formic acid | C=CC(C)(O)OC=O | 10.1 | -7.0 |